Calculated reactions (gas phase, no zero-point energy; relative to separate molecules; machine-learned potential, ±0.8 kcal/mol)

reaction, barrier (kcal/mol)
C/C=C(\SN(C)O)C(C)NC -> CCC(=S)C(C)NC.CN=O | 37.1
C#CC1[BH2-][OH+]1.O[C@H]1O[C@]1(Cl)Br -> BOC=C=C.O[C@H]1O[C@]1(Cl)Br | 33.2
C=C1C[BH2-][S+]=C1C -> CC1=C(C)SBC1 | 46.5
N#CC(O)ON.OC1=CCC=C1 -> NO[C@H](O)C1=N[C@H]2C=C(O)[C@@H]1C2 | 21.4
N#CC(O)ON.OC1=CCC=C1 -> NO[C@H](O)C1=N[C@H]2C[C@@H]1C=C2O | 23.6
N#CC(O)ON.OC1=CCC=C1 -> N#C[C@H](ON)O[C@]1(O)C=CCC1 | 27.0
N#CC(O)ON.OC1=CCC=C1 -> N#C[C@H](ON)O[C@H]1CCC=C1O | 42.5
N#CC(O)ON.OC1=CCC=C1 -> N#C[C@](O)(ON)[C@@H]1C=C(O)CC1 | 45.9
N#CC(O)ON.OC1=CCC=C1 -> N#C[C@H](O)ON[C@H]1CCC=C1O | 48.3
CC1=C(CO)B1.N=C=C(O)CS -> C[C@H]1B[C@]1(CO)[C@@](O)(C#N)CS | 18.6
CC1=C(CO)B1.N=C=C(O)CS -> C[C@]1(OC(=C=N)CS)B[C@@H]1CO | 56.0
C/C=C(/C)S.Cc1ccc[nH]1 -> CC(=S)[C@H](C)[C@@H]1C=C(C)NC1 | 26.9